[R]C=CC with water (addition): computed barriers for 5 substituents R (gas phase, no zero-point energy; relative to separate molecules; closed-shell steps only; lowest routes found; ±0.3 kcal/mol)

R = bromo: C/C=C/Br.O → CCC(O)Br

| R | barrier (kcal/mol) | reaction energy (kcal/mol) |
|---|---|---|
| 2-oxopropyl | 56.4 | -16.2 |
| propargyl | 59.5 | -14.3 |
| ethynyl | 63.0 | -8.4 |
| bromo | 62.1 | -17.2 |
| H | 60.9 | -11.3 |